Lowest calculated barriers found (electronic energies, gas phase; relative to the pair in contact; products in contact; ±0.7 kcal/mol)

C1=C(c2ccco2)CC1.[Cl-]
1. [CH-]=C(CCCl)c1ccco1; Ea = 54.4 kcal/mol; ΔE 46.7 kcal/mol
2. [O-]/C(=C\C=C/Cl)C1=CCC1; Ea = 67.2 kcal/mol; ΔE 24.9 kcal/mol
3. [CH2-]C/C(=C/Cl)c1ccco1; Ea = 79.6 kcal/mol; ΔE 61.9 kcal/mol
4. ClC1=CCC1.[c-]1ccco1; Ea = 86.8 kcal/mol; ΔE 75.2 kcal/mol  (substitution at carbon)